Lowest calculated barriers found (electronic energies, gas phase; products apart; closed-shell steps only; from a machine-learned potential)

reaction, reaction energy, barrier (kJ/mol)
C=C(O)[C@@H](N)C(=O)[C@H](O)CC -> C=C(O)[C@H]1N[C@]1(O)[C@H](O)CC | 82 ± 3 | 270 ± 3
C=C(O)[C@@H](N)C(=O)[C@H](O)CC -> C=C(O)/C(N)=C(\O)C(O)CC | 35 ± 3 | 279 ± 3
C=C(O)[C@@H](N)C(=O)[C@H](O)CC -> C=C(O)C(N)/C(O)=C(\O)CC | 71 ± 3 | 335 ± 3
C=C(O)[C@@H](N)C(=O)[C@H](O)CC -> C=C(O)C(N)C(=O)C=O.CC | 89 ± 3 | 431 ± 3
COC1(C)CCSB1C -> C=C(CCSBC)OC | 86 ± 3 | 194 ± 3
COC1(C)CCSB1C -> CBSC/C=C(\C)OC | 87 ± 3 | 250 ± 3
COC1(C)CCSB1C -> C=C1CCSB1C.CO | 54 ± 3 | 269 ± 3
COC1(C)CCSB1C -> C.CB1OC(C)=CCS1 | -107 ± 3 | 270 ± 9
COC1(C)CCSB1C -> C=BSCCC(C)OC | 181 ± 3 | 318 ± 3
COC1(C)CCSB1C -> C=CC(C)(OC)B(C)S | 86 ± 3 | 342 ± 3
N#CN1PC1(Cl)C=O -> N#CN=[PH]=C(Cl)C=O | 22 ± 2 | 143 ± 9
N#CN1PC1(Cl)C=O -> N#CN1P2[C@@H](O)[C@@]12Cl | 46 ± 2 | 183 ± 9
N#CN1PC1(Cl)C=O -> N=C=NPC(Cl)=C=O | -68 ± 2 | 203 ± 3
N#CN1PC1(Cl)C=O -> N#C/N=C(/C=O)PCl | -94 ± 2 | 208 ± 9
N#CN1PC1(Cl)C=O -> ClC1=CON=C=NP1 | 171 ± 2 | 212 ± 2
N#CN1PC1(Cl)C=O -> Cl.N#CN1P=C1C=O | 126 ± 2 | 263 ± 3
N#CN1PC1(Cl)C=O -> N=[C-][N+]1=PC1(Cl)C=O | 123 ± 2 | 279 ± 9
CCC1(C)OCCBS1 -> CCC1(C)[O+]=CC[BH2-]S1 | 143 ± 3 | 167 ± 3
CCC1(C)OCCBS1 -> C=C(CC)OCCBS | 70 ± 3 | 229 ± 3
CCC1(C)OCCBS1 -> C=CBSC(C)(O)CC | 43 ± 3 | 252 ± 3
CCC1(C)OCCBS1 -> C/C=C(/C)SBCCO | 61 ± 3 | 300 ± 3
CCC1(C)OCCBS1 -> C=C(CC)SBCCO | 73 ± 3 | 301 ± 3
CCC1(C)OCCBS1 -> CC1(C)CSBCCO1 | 10 ± 3 | 327 ± 3
NC1(C=S)CO1 -> NC(C=O)C=S | -63 ± 2 | 135 ± 9
NC1(C=S)CO1 -> NC1=CSOC1 | -28 ± 2 | 165 ± 9
NC1(C=S)CO1 -> NC(=C=S)CO | -11 ± 2 | 170 ± 9
C=C=C1N[C@@H]2O[C@H]12 -> C=C=C=[NH+]/C=C/[O-] | -5 ± 2 | 106 ± 2
C=C=C1N[C@@H]2O[C@H]12 -> C=C1C(=N)C1C=O | -101 ± 2 | 173 ± 2
C=C=C1N[C@@H]2O[C@H]12 -> C=C=C1N=CC1O | -67 ± 2 | 252 ± 2